Calculated reactions, lowest barriers found (electronic energies, gas phase; reactants and products apart; machine-learned potential)

reaction, barrier, reaction energy (kcal/mol)
CC1C=CN(C)OC1=C=O -> C/N=C/[C@@H]1C(=O)C(=O)[C@H]1C | 10 ± 1 | -43 ± 1
CC1C=CN(C)OC1=C=O -> C=C/C=C\N(C)OC#CO | 73 ± 1 | +56 ± 1
O=N[C@@](F)(Cl)[C@@H]1N[C@H]1Cl -> O=NC(F)(Cl)/C=[NH+]/[CH-]Cl | 39 ± 1 | +16 ± 1
O=N[C@@](F)(Cl)[C@@H]1N[C@H]1Cl -> Cl.O=N[C@@](F)(Cl)[C@H]1C=N1 | 54 ± 1 | +25 ± 1
P[C@@]12C[C@@H]1[C@H]2Br -> C=C/C(P)=C/Br | 42 ± 1 | -21 ± 1
P[C@@]12C[C@@H]1[C@H]2Br -> C=C(P)/C=C/Br | 45 ± 1 | -21 ± 1
P[C@@]12C[C@@H]1[C@H]2Br -> P=C1CCC1Br | 66 ± 2 | -17 ± 1
CCC1=C2OC(CC1=C=O)S2 -> CC[C@@]12[C]O[C@@H](CC1=C=O)S2 | 11 ± 1 | -17 ± 1
CCC1=C2OC(CC1=C=O)S2 -> CCC1=C(C#[O+])C[C@@H]2O[C@]12[S-] | 18 ± 2 | -13 ± 1
CCC1=C2OC(CC1=C=O)S2 -> CCC(=C=S)C(=C=O)CC=O | 18 ± 2 | -41 ± 1
FC1=NCC1Br.S=C1CNC1=S -> F[C@@]1([C@]2(S)CNC2=S)N=C[C@H]1Br | 27 ± 1 | -25 ± 1
FC1=NCC1Br.S=C1CNC1=S -> F[C@@]1(S[C@@H]2NCC2=S)N=C[C@H]1Br | 38 ± 1 | -1 ± 1
FC1=NCC1Br.S=C1CNC1=S -> F[C@@H]1[C@H](Br)CN1SC1=NCC1=S | 39 ± 1 | -2 ± 1
FC1=NCC1Br.S=C1CNC1=S -> F[C@@]1([C@@]2(S)NCC2=S)N=C[C@H]1Br | 43 ± 1 | -6 ± 1
FC1=NCC1Br.S=C1CNC1=S -> FC1=C(Br)CN1SC1NCC1=S | 47 ± 1 | +17 ± 1
NO[C@@H]1N=C[C@@H]([SiH3])O1 -> [O-][NH2+][C@H]1N=CO[C@@H]1[SiH3] | 35 ± 1 | +15 ± 1
NO[C@@H]1N=C[C@@H]([SiH3])O1 -> NOc1ncco1.[SiH4] | 52 ± 1 | +12 ± 1
NO[C@@H]1N=C[C@@H]([SiH3])O1 -> N=O.[SiH3]C1CN=CO1 | 52 ± 1 | +29 ± 1
NO[C@@H]1N=C[C@@H]([SiH3])O1 -> NO/C=N\CC(=O)[SiH3] | 54 ± 1 | +11 ± 1
NO[C@@H]1N=C[C@@H]([SiH3])O1 -> NO.[SiH3]c1cnco1 | 57 ± 1 | -1 ± 1
NO[C@@H]1N=C[C@@H]([SiH3])O1 -> NO/C=N/C=C(\O)[SiH3] | 68 ± 1 | +3 ± 1
N=C(N)C=C=O.N=C1CC=C1Cl -> N=C1C[C@@H]2NC(N)=CC(=O)[C@]12Cl | 24 ± 1 | -45 ± 1
N=C(N)C=C=O.N=C1CC=C1Cl -> N=C1C[C@@H]2C(=O)C=C(N)N[C@]12Cl | 27 ± 1 | -46 ± 1
N=C(N)C=C=O.N=C1CC=C1Cl -> NC(N)(C=C=O)/N=C1/CC=C1Cl | 39 ± 1 | -4 ± 1
N=C(N)C=C=O.N=C1CC=C1Cl -> N=C(N)CC(=O)C1(Cl)C=CC1=N | 48 ± 1 | -25 ± 1
N=C(N)C=C=O.N=C1CC=C1Cl -> N=C(C=C=O)NC1CC(N)=C1Cl | 56 ± 1 | -20 ± 1
CC1BN(C)C1.N=C1CCC1F -> C[C@@H]1CN(C)BN[C@]12CC[C@@H]2F | 32 ± 1 | -71 ± 1